Calculated reaction energies (gas phase, no zero-point energy; products apart; closed-shell steps only)

Reactions of C/C=C(/C)OP(N)CCO

| product | reaction energy (kcal/mol) | kind |
|---|---|---|
| CCC(C)=O.N=PCCO | +26.5 ± 0.7 |  |
| C/C=C(/C)O.N=PCCO | +37.0 ± 0.7 |  |
| C=CC(C)=O.NPCCO | +30.4 ± 0.7 |  |
| C=CP(N)O/C(C)=C\C.O | +12.0 ± 0.7 | loss of water |
| C/C=C(/C)OP(C)N.C=O | +17.2 ± 0.7 | loss of formaldehyde |
| CC#CC.NP(O)CCO | +26.2 ± 0.7 |  |

* * *

Reactions of CCC1CC=C(Cl)C1

| product | reaction energy (kcal/mol) | kind |
|---|---|---|
| C[C@@H]1[C@@H]2C[C@H]1[C@@H](Cl)C2 | +11.2 ± 0.6 |  |
| CC[C@@H]1C=C[C@H](Cl)C1 | -0.3 ± 0.6 |  |

* * *

Reactions of C=C1NSC(CO)C=C1C

| product | reaction energy (kcal/mol) | kind |
|---|---|---|
| CC1=CC(CO)SN=C1C | -10.9 ± 0.7 | [1,3] hydrogen shift |
| CC(=N)/C(C)=C\C(=S)CO | +0.6 ± 0.7 |  |
| C=C=C(C)/C=C/CO.N=S | +68.7 ± 2.1 | retro-[4+2] cycloaddition |
| C=C1NSCC=C1C.C=O | +22.1 ± 0.7 | loss of formaldehyde |